Isomers, calculated energies in kcal/mol (gas phase, electronic energies; best shapes found; ±0.7 kcal/mol)

CC1CC2=C(CCO2)S1  0.0
C=CCC1OCCC1=S  13.8
C=C/C=C/C(=S)CCO  16.9
C=CCSC1=COCC1  17.3
C=CCC1OCC=C1S  17.5
C=CCC1[OH+]CC=C1[S-]  61.5

---

C[C@@H](N)[Si@H]1OCC(=O)C1=S  0.0
C[C@@H](N)[Si@@H]1S/C1=C(/O)C=O  16.9
C[C@@H](N)[Si@H]1S/C1=C(/O)C=O  17.0
C[C@@H]1NS[C@@H](C(=O)C=O)[SiH2]1  25.2
C[C@@H]1N[C@@](O)(C=O)C(=S)[SiH2]1  28.4
CC(N)[SiH2]C(=S)C(=O)C=O  36.5

---

CC[C@@]1([C@@H](C)CON)CS1  0.0
CC/C(CS)=C(\C)CON  3.7
CC[C@@H](CS)[C@]1(C)CON1  9.0

---

CNC1=NC(OCO)CO1  0.0
C/N=C1/NC(OCO)CO1  7.1
C/N=C1/NC(CO)OCO1  12.0
CN=C=NC(CO)OCO  25.3